Calculated barriers (electronic energies, gas phase; relative to separate molecules; closed-shell steps only; machine-learned potential)

reactant: CC(C)=CC(N)O
product: CC(C)=CC=O.N
barrier: 41.7 ± 0.5 kcal/mol

reactant: CC(C)=CC(N)O
product: CC(C)=CC=N.O
barrier: 47.9 ± 0.5 kcal/mol

reactant: CC(C)=CC(N)O
product: C=C(C)/C=C/N.O
barrier: 52.7 ± 0.5 kcal/mol

reactant: CC(C)=CC(N)O
product: CC(C)=C=CN.O
barrier: 65.2 ± 0.5 kcal/mol

reactant: CC(C)=CC(N)O
product: CC(C)[C@H]1O[C@@H]1N
barrier: 72.8 ± 0.5 kcal/mol

reactant: CC(C)=CC(N)O
product: C=C(C)C.NC=O
barrier: 73.7 ± 0.5 kcal/mol

reactant: CC(C)=CC(N)O
product: CC(C)[C@H]1N[C@@H]1O
barrier: 84.1 ± 0.5 kcal/mol

reactant: CCC(=C=NC)/N=C\N
product: CCC(/C=N/C)=N/C=N
barrier: 29.2 ± 0.6 kcal/mol

reactant: C#CC(O)(O)O.NPC(N)(N)N
product: C=C(O)C(=O)O.NPC(N)(N)N
barrier: 41.2 ± 0.9 kcal/mol

reactant: N=C1CCCCC1=O
product: C=CCCC(O)=C=N
barrier: 82.5 ± 0.6 kcal/mol

reactant: N=C1CCCCC1=O
product: C=CCCC(=N)C=O
barrier: 85.2 ± 0.6 kcal/mol

reactant: N=C1CCCCC1=O
product: NC1=CCCCC1=O
barrier: 87.7 ± 2.1 kcal/mol

reactant: N=C1CCCCC1=O
product: C=CCCC(=O)C=N
barrier: 88.6 ± 2.1 kcal/mol

reactant: N=C1CCCCC1=O
product: CCCCC(=O)C#N
barrier: 104.2 ± 0.6 kcal/mol